Loss of carbon monoxide, calculated barrier and reaction energy (gas phase, electronic energies; products apart; closed-shell steps only; machine-learned potential)

(barrier, reaction energy; kcal/mol)
C=NC(=C=O)N1CN1>>C1=NCNCN=1.[C-]#[O+]  25.5 ± 2.1  -30.8 ± 0.6
O=C[C@@]12C[C@@H]1OC(=O)S2>>O=C1O[C@H]2C[C@H]2S1.[C-]#[O+]  82.8 ± 0.7  2.0 ± 0.6
O=CC1(SCN=S)CO1>>C=NSC(=S)CO.[C-]#[O+]  63.5 ± 2.1  -40.1 ± 2.1
COC1CSC1=O>>COC1CS1.[C-]#[O+]  55.9 ± 0.5  13.7 ± 0.5
CCC(F)C(=N)C=O>>CCC(F)[C]N.[C-]#[O+]  59.4 ± 0.6  38.9 ± 0.6
CC1=NC(=C=O)CN=C1F>>Cc1nccnc1F.[C-]#[O+]  73.8 ± 0.7  -26.8 ± 0.7
CP(C)c1ccc(C=O)cc1>>CP(C)c1ccccc1.[C-]#[O+]  91.0 ± 0.9  3.7 ± 0.8
C=C1OCC(=O)OC1S>>C=C1OCOC1S.[C-]#[O+]  87.3 ± 0.7  10.8 ± 0.6